Calculated reactions, lowest barriers found (electronic energies, gas phase; reactants and products apart; machine-learned potential, ±3 kJ/mol)

# NC1=CC1O.OCONCBr

| product | reaction energy (kJ/mol) | barrier (kJ/mol) | kind |
|---|---|---|---|
| N=C1CC1O.OCONCBr | -19 | 152 |  |
| [NH3+][C-]1[C@@H](O)[C@@H]1N(CBr)OCO | 72 | 202 | addition |